Easiest reactions found, calculated (electronic energies, gas phase; products apart; from a machine-learned potential)

CNC(C=O)SCO
  C=O.C[NH2+]C([S-])C=O   barrier 81 ± 2 kJ/mol; reaction energy 135 ± 2 kJ/mol
  CN[C@@H]1SCO[C@@H]1O   barrier 181 ± 2 kJ/mol; reaction energy -18 ± 2 kJ/mol
  C=O.CNC(S)C=O   barrier 232 ± 2 kJ/mol; reaction energy 87 ± 2 kJ/mol
  C/N=C\SCO.[C-]#[O+].[H][H]   barrier 314 ± 2 kJ/mol; reaction energy 123 ± 2 kJ/mol
  CNCSCOC=O   barrier 330 ± 2 kJ/mol; reaction energy -40 ± 2 kJ/mol

* * *

CO[SiH2]C(C)C(O)=C=N
  CO[SiH2]C(C)C(=O)C=N   barrier 180 ± 3 kJ/mol; reaction energy -101 ± 3 kJ/mol
  C=C[SiH2]OC.NC#CO   barrier 270 ± 3 kJ/mol; reaction energy 184 ± 3 kJ/mol
  CO[SiH2][C@@H](C)[C@@]1(O)C=N1   barrier 278 ± 3 kJ/mol; reaction energy 26 ± 3 kJ/mol
  CO[SiH2]C(C)=C=C=N.O   barrier 320 ± 3 kJ/mol; reaction energy 78 ± 3 kJ/mol
  C.CO[SiH2]/C=C(\O)C#N   barrier 322 ± 9 kJ/mol; reaction energy -69 ± 3 kJ/mol